Lowest calculated barriers found (gas phase, no zero-point energy; reactants and products apart; closed-shell steps only; from a machine-learned potential)

reaction, reaction energy, barrier (kcal/mol)
N=C=NCC(F)F.c1c[nH]cn1>>FC(F)C/N=C1\N[C@H]2N=C[C@@H]1N2  +4.0 ± 0.8  32.5 ± 0.8
N=C=NCC(F)F.c1c[nH]cn1>>N=C1[C@H]2N=C[C@H](N2)N1CC(F)F  +4.3 ± 0.8  37.0 ± 0.9
N=C=NCC(F)F.c1c[nH]cn1>>N=C(NCC(F)F)n1ccnc1  -23.5 ± 0.8  45.6 ± 0.9
N=C=NCC(F)F.c1c[nH]cn1>>FC(F)CN=C=NC1N=CCN1  +7.7 ± 0.9  46.6 ± 0.8
N=C=NCC(F)F.c1c[nH]cn1>>N=C(/N=C/C(F)F)C1NC=CN1  +15.6 ± 0.8  48.1 ± 0.8
N=C=NCC(F)F.c1c[nH]cn1>>FC(F)CN=C=NC1C=NCN1  +10.2 ± 0.8  51.2 ± 0.9
C1=C2CCNN2N1.C=C=C(C)OP>>C=CC(C)(OP)N1C=C2CCNN21  -33.8 ± 0.9  51.9 ± 0.9
CC[C@]1(O)[C@H]2CON[C@]1(N)C2>>CC[C@H](O)[C@H]1CONC(=N)C1  -11.0 ± 0.8  83.3 ± 0.8
C=COC(CC)CCN>>CC/C=C/CN.CC=O  +7.8 ± 0.6  48.4 ± 0.6
C=COC(CC)CCN>>C=COC(C=C)CC.N  +15.4 ± 0.6  67.5 ± 0.6
C=COC(CC)CCN>>CCC1CCNCCO1  -7.2 ± 0.6  72.1 ± 0.7
C=COC(CC)CCN>>CC[C@H]1C[C@@H](N)[C@@H](C)O1  -19.7 ± 0.6  86.6 ± 0.8
C=P.N=C=NCc1ccc(Cl)cc1>>N=C=NCC1=C[C@H]2PC[C@@H]1C=C2Cl  -9.6 ± 0.9  17.6 ± 1.0
C=P.N=C=NCc1ccc(Cl)cc1>>CPC1C=C(Cl)C=C/C1=C/N=C=N  -7.9 ± 0.9  25.1 ± 0.9
C=P.N=C=NCc1ccc(Cl)cc1>>CPN=C=NCc1ccc(Cl)cc1  -35.4 ± 0.9  33.0 ± 0.9
C=P.N=C=NCc1ccc(Cl)cc1>>C=PN/C=N/Cc1ccc(Cl)cc1  -33.2 ± 0.9  36.4 ± 0.9
CN=C=N.O=CO>>C/N=C(/N)OC=O  -14.9 ± 0.5  9.4 ± 0.5
CN=C=N.O=CO>>CNC(=N)OC=O  -16.2 ± 0.5  11.4 ± 0.5
CN=C=N.O=CO>>CN(C#N)C(O)O  -2.8 ± 0.5  29.4 ± 0.5
CN=C=N.O=CO>>CN1C(=N)OC1O  -2.9 ± 0.5  34.1 ± 0.5
NN.O=C1C=C(c2ccc(F)cc2)C(=O)N1>>NNC1(O)NC(=O)C=C1c1ccc(F)cc1  -4.3 ± 1.1  31.7 ± 1.1
CBC.COC1=CC(=O)NC1=O>>CO[C@H]1C(=O)NC(=O)[C@@H]1B(C)C  -29.6 ± 0.8  7.2 ± 0.9